Computed reactant, transition state and product (gas phase, no zero-point energy; ±0.04 eV)

C=C=NC(C)(C)N/C=C\C → C=C(C)N/C=C\C.CC#N

Reactant (Å):
C 3.2 0.5 -1.6
C 1.9 0.7 -1.3
N 0.8 1.0 -1.0
C -0.3 -0.1 -1.0
C 0.2 -1.4 -1.4
C -1.4 0.4 -1.9
N -0.9 -0.1 0.4
C -0.0 -0.4 1.4
C -0.3 -0.1 2.7
C -1.5 0.7 3.1
H 3.9 0.3 -0.8
H 3.5 0.7 -2.6
H 1.0 -1.8 -0.8
H 0.6 -1.4 -2.4
H -0.6 -2.1 -1.3
H -1.0 0.5 -2.9
H -2.2 -0.3 -1.9
H -1.7 1.4 -1.6
H -1.4 0.7 0.5
H 0.8 -1.0 1.2
H 0.4 -0.4 3.5
H -1.3 1.8 3.1
H -2.4 0.4 2.5
H -1.8 0.5 4.2

Transition state (Å), 1.25 eV above it:
C 2.6 0.0 -2.2
C 1.8 1.1 -1.9
N 0.9 1.7 -1.5
C -0.6 -0.2 -0.8
C 0.3 -1.3 -1.1
C -1.6 0.4 -1.7
N -0.7 0.3 0.5
C 0.3 -0.1 1.5
C -0.1 -0.0 2.8
C -1.4 0.3 3.3
H 3.5 -0.1 -1.6
H 2.8 -0.2 -3.3
H 0.5 -1.9 -0.3
H 1.3 -0.9 -1.6
H -0.1 -1.9 -2.0
H -1.2 0.3 -2.8
H -2.5 -0.2 -1.7
H -1.8 1.4 -1.5
H -1.2 1.1 0.6
H 1.2 -0.3 1.2
H 0.7 -0.2 3.5
H -1.5 1.3 3.7
H -2.2 0.2 2.6
H -1.7 -0.4 4.2

Product (Å), at -0.69 eV:
C 2.0 1.2 -0.9
C 0.9 2.1 -0.6
N -0.0 2.7 -0.3
C -0.7 -1.1 -1.1
C 0.1 -2.1 -1.5
C -1.7 -0.5 -2.0
N -0.7 -0.5 0.2
C 0.2 -0.9 1.2
C 0.3 -0.2 2.4
C -0.6 0.9 2.7
H 2.6 1.0 0.0
H 2.7 1.7 -1.6
H 0.8 -2.5 -0.9
H 1.7 0.3 -1.3
H -0.0 -2.5 -2.5
H -1.7 -0.9 -3.0
H -2.7 -0.6 -1.6
H -1.6 0.6 -2.1
H -1.2 0.3 0.3
H 0.8 -1.7 1.0
H 1.0 -0.6 3.1
H -0.2 1.9 2.4
H -1.6 0.8 2.4
H -0.7 1.0 3.8

Bond lengths, start to saddle to product (Å; atoms in order): N3–C4 1.49, 2.53, 3.97; C5–H14 1.09, 1.22, 2.84; C1–H14 3.36, 1.71, 1.09


CC(=O)O[C@@H]1CC[C@H](CC#N)C1=O → CC(=O)OC1=C(O)C(CC#N)CC1

Reactant (Å):
O -0.8 1.3 0.9
C -0.6 0.6 -0.0
C -0.3 1.1 -1.5
C 0.2 -0.1 -2.2
C 0.7 -1.1 -1.1
C -0.3 -0.9 -0.0
C 0.7 2.2 -1.5
C 0.2 3.5 -0.9
N -0.2 4.5 -0.5
O 0.2 -1.3 1.3
C -0.7 -1.7 2.2
C -0.1 -1.9 3.5
O -1.9 -1.8 1.9
H -1.3 1.5 -1.9
H 0.9 0.1 -3.0
H -0.7 -0.6 -2.7
H 1.7 -0.7 -0.8
H 0.8 -2.1 -1.5
H -1.2 -1.4 -0.2
H 1.0 2.4 -2.5
H 1.6 2.0 -0.9
H 0.0 -0.9 4.0
H 0.9 -2.3 3.4
H -0.7 -2.5 4.1

Transition state (Å), 1.97 eV above it:
O -1.1 1.1 0.8
C -0.6 0.5 -0.1
C -0.4 1.0 -1.5
C 0.2 -0.3 -2.3
C 0.9 -1.1 -1.2
C 0.0 -0.8 -0.0
C 0.6 2.1 -1.5
C 0.1 3.3 -0.9
N -0.2 4.3 -0.5
O 0.4 -1.3 1.3
C -0.5 -1.4 2.1
C -0.1 -1.7 3.5
O -1.7 -1.3 1.9
H -1.3 1.3 -2.0
H 0.9 0.0 -3.1
H -0.6 -0.8 -2.7
H 1.9 -0.8 -1.1
H 0.9 -2.2 -1.5
H -1.8 -1.0 0.9
H 0.9 2.4 -2.6
H 1.5 1.8 -1.0
H 0.1 -0.7 4.0
H 0.9 -2.2 3.5
H -0.9 -2.2 4.0

Product (Å), at 0.27 eV:
O -1.4 1.2 0.6
C -0.6 0.5 -0.2
C -0.4 0.9 -1.6
C 0.3 -0.3 -2.2
C 1.0 -1.1 -1.1
C 0.2 -0.6 0.1
C 0.5 2.2 -1.7
C -0.1 3.4 -1.1
N -0.5 4.3 -0.7
O 0.4 -1.3 1.3
C -0.5 -1.4 2.3
C 0.0 -2.2 3.4
O -1.6 -0.9 2.2
H -1.4 1.1 -2.1
H 1.0 -0.0 -3.0
H -0.5 -0.9 -2.7
H 2.0 -0.8 -1.0
H 0.9 -2.1 -1.2
H -1.7 0.6 1.4
H 0.7 2.4 -2.7
H 1.5 2.0 -1.2
H 0.3 -1.4 4.2
H 0.9 -2.7 3.2
H -0.8 -2.8 3.8

Bond lengths, start to saddle to product (Å; atoms in order): C6–H19 1.09, 2.09, 2.55; O1–H19 2.97, 2.22, 0.97